Isomers, calculated energies in kJ/mol (electronic energies, gas phase; best shapes found)

| isomer | energy |
|---|---|
| CC#CC(C)N1CC1 | 0 |
| CC1=[C-]C(C)[N+]12CC2 | 227 ± 2 |
| C=C=[C-]C(C)[NH+]1CC1 | 241 ± 2 |

| isomer | energy |
|---|---|
| C=C([O-])[C@@H](N)[C@@H](O)P[S+]=O | 0 |
| C=C(OO)[C@@H](N)[C@@H](O)P=S | 54 ± 9 |
| C=C1OOSP[C@H](O)[C@@H]1N | 88 ± 9 |

| isomer | energy |
|---|---|
| CC1(C)NCC(=O)C1Br | 0 |
| CC1=CC(Br)(CN)OC1 | 38 ± 3 |
| C=C(C)C(Br)C(=O)CN | 61 ± 3 |
| C=C1CO[C@H](CN)[C@H]1Br | 79 ± 3 |
| C=C(C)C(Br)/C(O)=C\N | 91 ± 3 |
| C=C(C)[C@H](Br)[C@@]1(O)CN1 | 140 ± 3 |

| isomer | energy |
|---|---|
| C[C@H]1PC[C@@H](C)[C@]1(C)F | 0 |
| C[C@H]1PC(C)(C)[C@]1(C)F | 59 ± 3 |
| C=C(C)[C@](C)(F)[C@@H](C)P | 99 ± 3 |